Loss of hydrogen fluoride, calculated (gas phase, electronic energies; products apart; closed-shell steps only; ±0.6 kcal/mol)

(barrier, reaction energy; kcal/mol)
CC(F)CCC=N | C/C=C/CC=N.F | 63.3 | 16.4
CO[C@@H](/N=C\Cl)[C@@H](C)F | C/C=C(/N=C\Cl)OC.F | 68.4 | 14.4
CO[C@@H](/N=C\Cl)[C@@H](C)F | C=CC(/N=C\Cl)OC.F | 64.0 | 17.0
CC[Si@@H](C)[C@](N)(F)CC | CCC(=N)[SiH](C)CC.F | 39.6 | 13.9
N#CC1(F)C=CC1 | F.N#CC1=CC=C1 | 82.5 | 42.4
N#CSC(N)(F)Br | F.N#CSC(=N)Br | 41.3 | 9.4
FC#C[C@@H]1N[C@@H]1F | F.FC#CC1C=N1 | 61.1 | 19.6
CC/N=C(/Cl)C(C)(F)F | C/C=N/C(Cl)=C(/C)F.F | 73.3 | 16.7
O=C/C(=C\[SiH3])NCF | C=N/C(C=O)=C/[SiH3].F | 55.6 | 19.0
C[C@@]1(Br)C[C@H](F)OC1=O | CC1(Br)C=COC1=O.F | 63.4 | 18.7
CC[Si@@H](C)[C@](N)(F)CC | C/C=C(\N)[SiH](C)CC.F | 37.0 | 12.8
CC(F)CCC=N | C=CCCC=N.F | 63.4 | 18.3
C=C(F)C(N)(Cl)N(C)C | C#CC(N)(Cl)N(C)C.F | 84.5 | 26.4
FSC1NO1 | F.S=C1NO1 | 62.1 | -10.8